Addition, calculated barrier and reaction energy (gas phase, no zero-point energy; relative to separate molecules; closed-shell steps only; ±0.03 eV)

barrier, reaction energy in eV
C=CC(=C)OC.Sc1ccco1>>C=C[C@H](C[C@@H]1C=COC1=S)OC  1.52  -0.61
C=CC=C.CSC=O>>C/C=C\CC(=O)SC  1.74  -1.19
O=CC(=O)O.c1cc[nH]c1>>O=C(O)C(=O)C1C=CCN1  2.06  0.05
BO.Clc1ccc(-c2ccco2)cc1>>OB[C@@]1(c2ccco2)C=C[C@H](Cl)C=C1  2.10  0.19
BO.Cc1ccc(-c2ccco2)cc1>>BOC1C=C(c2ccc(C)cc2)OC1  2.32  0.12
NO.OB(O)c1ccco1>>ONC1CC=C(B(O)O)O1  2.46  -0.14